Ring opening, calculated reaction energy and barrier (gas phase, electronic energies; machine-learned potential)

(reaction energy, barrier; eV)
- C[SiH2]C1=C(C)OC(C)(O)S1 → C[SiH2]C(/[S+]=C(\C)O)=C(\C)[O-]: 1.44 ± 0.03, 1.54 ± 0.03
- C=C1C2=C(C2)N1O → C=C=C1C/C1=N\O: -2.34 ± 0.03, 1.16 ± 0.02
- CC1=NC(=O)C1=S → CC(=C=S)N=C=O: -0.33 ± 0.02, 1.23 ± 0.09
- CCC1=C(O)C/C1=C(/N)CO → C=C(O)C(=C=C(N)CO)CC: 0.29 ± 0.03, 1.94 ± 0.04
- N#CN1SC1N → N#CN([S-])C=[NH2+]: -0.40 ± 0.02, 0.75 ± 0.02
- C/N=C(/C)C1=CNC1 → C=C(C=N)/C(C)=N\C: -0.68 ± 0.02, 1.31 ± 0.02
- C=C(C)CCC1=NCC1C → C=N/C(=C/C)CCC(=C)C: 0.00 ± 0.03, 1.57 ± 0.03
- C1=CN2CC=C2N=1 → C=CC1=NC=C=N1: -1.09 ± 0.09, 0.41 ± 0.09
- ClC12CC=C1CNC=N2 → C=CC1=C(Cl)N=CNC1: -0.70 ± 0.03, 1.53 ± 0.03
- CNSC1=C(/N=C\S)OC1O → CNS/C(=C\O)C(=O)/N=C\S: -1.45 ± 0.03, 0.32 ± 0.03
- CN1SC1(F)F → C/N=[S+]\[C-](F)F: 1.32 ± 0.02, 2.37 ± 0.02
- NC1=CC=C=C2NCC21 → NC1=C/CNC#C/C=C\1: -0.27 ± 0.03, 0.80 ± 0.03
- C[C@@]1(N)C(=C=S)[C@]2(F)C[C@@H]21 → CC(=[NH2+])[C@H]1C[C@@]1(F)C#C[S-]: 0.51 ± 0.03, 0.58 ± 0.03